[1,5] hydrogen shift, calculated (electronic energies, gas phase; closed-shell steps only)

reaction energy in kcal/mol
CC1=CCN=C1N=O → Cc1cc[nH]c1N=O: -22.7 ± 2.1
Cc1c(O)cc(F)n1C → C=C1C(O)=CC(F)N1C: +4.8 ± 0.6
CC/C=C/C(C)=N/C → C/C=C\C=C(/C)NC: +0.7 ± 0.6
O=c1cc(C2CO2)cc[nH]1 → O=C1CC(C2CO2)=CC=N1: +22.8 ± 0.7
N#C/C(Br)=C\O → N=C=C(Br)C=O: +16.0 ± 0.4
CCc1[nH]cc(OC)c1C=O → CCC1=NCC(OC)=C1C=O: +10.8 ± 0.8
[SiH3]C1=NNC2=C1OC2 → [SiH3]C1=C2OCC2=NN1: -4.1 ± 0.6
C/C=C(\CC)C(NC)=C(Cl)Cl → C=C/C(CC)=C(\NC)C(Cl)Cl: +1.9 ± 0.8
C=C/C(CC)=C(\C)C=O → C=C(C=O)/C(=C\C)CC: +1.1 ± 0.4
C=C=N/C(=C\C=O)SC → C=C/N=C(\C=C=O)SC: -13.7 ± 0.6
O=c1cc(O)cc[nH]1 → O=c1cc[nH]c(O)c1: +9.2 ± 0.6
O=C=C=C1CSN1 → OC#CC1=CSN1: +25.1 ± 0.5
O/C=C1/N=C2OCC2CS1 → OCC1=NC2=C(CO2)CS1: +13.3 ± 0.7
O=c1cc(O)cc[nH]1 → O=C1CC(O)=CC=N1: +22.7 ± 0.6
C=C=C1C(=C)CC1=C → C#CC1=C(C)CC1=C: -3.2 ± 0.3